Calculated reaction energies (electronic energies, gas phase; products apart; ±0.03 eV)

C=C(OC#CN)[SiH2]C
- C#C[SiH2]C.NC=C=O: reaction energy -0.27 eV
- C=C(O[C]C=N)[SiH2]C: reaction energy +1.01 eV